Isomers, calculated energies in kcal/mol (gas phase, no zero-point energy; best shapes found; ±0.7 kcal/mol)

C[C@@H]1NNBC(=O)[C@@H]1C < BNN1C(=O)[C@H](C)[C@@H]1C < CCC(C)N1NBC1=O < C[C@@H]1[C@H](C)N2NB[C@]12O
0, 7, 21, 36

C/C(O)=[O+]/CC=O < C/C(O)=[O+]/C=C/O < C=C(O)OCC=[OH+]
0, 9, 34

C/C=C/C(=O)CCC(=O)SC < C=CCC(=O)CCC(=O)SC < CSC(=O)CCC1C=CCO1 < CSC1=CCC(=O)CC(C)O1 < C=C/C=C1\CCC(O)(SC)O1
0, 4, 10, 13, 16

CC#CC(=O)CCC(=O)Br < CC#C/C(O)=C/CC(=O)Br < CC#CC1=CCC(O)(Br)O1 < C=C=C=C(O)CCC(=O)Br < CC#CC1(O)CC=C(Br)O1 < CC#CC(=O)C/C=C(/O)Br ≈ CC#C[C@@]1(O)C[C@H]1C(=O)Br < CC1=C=C2CCC(Br)(O1)O2
0, 9, 12, 19, 20, 21, 21, 53

C/C(CCS)=N/C(C)=N/O < C/C(CCS)=N\C(C)=N\O < C[C@@]12CCS[C@@](C)(N1)N2O < CC1=NC(C)(CCS)N1O < C/C=N/C(C)(CCS)N=O
0, 1, 5, 13, 22

N#Cc1ccc(C(=O)CCC(=O)C(N)=O)cc1 < N#Cc1ccc(/C(O)=C/CC(=O)C(N)=O)cc1 < N#Cc1ccc(C(=O)CCC(=O)C(=N)O)cc1 < N#CC1=C[C@@H]2C(=CC1)C(=O)C[C@H]2C(=O)C(N)=O
0, 10, 13, 18

C=C/N=C(/N)CC ≈ C=C/N=C(\N)CC < [C-]#[N+]C(C)(N)CC < CCC1(N)CC=N1
0, 0, 6, 14

C=C(C)C(=O)CCC(=O)CC < CCC(=O)CCC(=O)C1CC1 < CCC1(O)CC=C(C2CC2)O1 < C/C=C(/O)CCC(=O)C1CC1
0, 7, 16, 20

C=C1/C(=N\CC)OC1CC < CCNC#CCC(C)C=O < C=C=C(NCC)O/C=C/C
0, 13, 27

O=C(O)/C=C1\CCC(O)O1 ≈ O=CCCC(=O)CC(=O)O < O=C(O)CC1=CCC(O)O1 < O=C(O)CC1(O)CC=CO1 < O=CCC/C(O)=C\C(=O)O < O=CC/C=C(\O)CC(=O)O < O=C(O)CC(=O)C/C=C/O < O=C1C=C(O)OC(O)CC1 < O=C1CC=COC(O)(O)C1 < O=CC/C=C1\CC(O)(O)O1
0, 0, 5, 6, 8, 10, 12, 17, 18, 37